Isomers by computed energy, kJ/mol (gas phase, electronic energies; best shapes found; machine-learned potential)

CCCC(C)(Br)N(C)[SiH2]O < CCCC(Br)(O[SiH3])N(C)C < CCCC(C)(Br)N(C)O[SiH3] < CCCC(C)(Br)[NH+](C)O[SiH2-]
0, 180 ± 3, 295 ± 3, 488 ± 3

CCCC([C]N)(C[SiH2]F)SC < CCC/C(=C\N[SiH2]CF)SC < CCC/C(SC)=C(\N)[SiH2]CF < CCCC(SC)C(=N)[SiH2]CF < CCC/C(SC)=C(\[NH3+])[SiH-]CF
0, 26 ± 3, 69 ± 3, 81 ± 3, 275 ± 3

CCCC(C)OBCl < BO[C@@H](C)[C@@H](Cl)CC < CCC(C)/C=[O+]/[BH2-]Cl
0, 148 ± 2, 172 ± 2

COC1CNC(C)(C)C1 < C=C(C)CC(CN)OC < CO[C@H]1C[C@](C)(CN)C1
0, 52 ± 3, 64 ± 3

C#CC/C=C/CN < C#CCCC1CN1 < NC/C=C/C1C=C1
0, 36 ± 2, 78 ± 2

CS(=O)(=O)C(N)C=O < CS(=O)(=O)OCC=N < CS(=O)(=O)O/C=C/N < C=S1(=O)OCC(N)O1 < C=S(=O)(O)O/C=C/N
0, 14 ± 2, 21 ± 2, 163 ± 2, 226 ± 2

CC[C@@]1(OC)OCC[C@H]1CS < CCOC(/C=C/S)(CC)OC < C/C=C(/OC)OCCCCS
0, 76 ± 3, 85 ± 3

C=Cc1ccc(C(F)(F)F)cc1 < FC(F)(F)C1C=CC2(C=C1)C=C2 < C=CC1=C=CC(C(F)(F)F)=CC1
0, 266 ± 4, 308 ± 4

C=C1C/C1=C\SC=C=O < C=C1C/C1=C1\SC=C1O < C=C1C=C1C1=C(O)CS1 < C=C1CC1=C=C(O)C=S
0, 26 ± 3, 29 ± 3, 42 ± 3

P=C1OCC=C1Br < Br[C@@]12[C]OC[C@@H]1P2 < BrC1=C2OCC1P2
0, 185 ± 9, 383 ± 9